Computed reactions, easiest found (electronic energies, gas phase; closed-shell steps only; machine-learned potential, ±0.7 kcal/mol)

Reactions of C#CC1=[O+]C([N+](=O)[O-])C=C1

| product | barrier (kcal/mol) | reaction energy (kcal/mol) |
|---|---|---|
| C=C=C1C=CC([N+](=O)[O-])=[O+]1 | 86.0 | -4.1 |